Calculated reaction path (gas phase, no zero-point energy; ±0.6 kcal/mol)

CP(C(N)Cl)C(C)(C)Br → CP(C=N)C(C)(C)Br.Cl (loss of hydrogen chloride)

21
reactant, positions in Å
C 0.21 -0.35 -2.31
P 0.83 0.41 -0.77
C -0.63 1.51 -0.42
N -0.54 2.12 0.85
Cl -0.68 2.73 -1.81
C 0.53 -0.95 0.49
C 1.04 -0.54 1.86
C -0.88 -1.50 0.58
Br 1.71 -2.42 -0.13
H 0.27 0.40 -3.10
H -0.82 -0.70 -2.23
H 0.85 -1.19 -2.58
H -1.58 0.99 -0.51
H 0.32 2.64 0.95
H -1.31 2.74 1.03
H 1.03 -1.40 2.54
H 2.06 -0.16 1.80
H 0.40 0.24 2.26
H -1.55 -0.73 0.96
H -1.25 -1.85 -0.38
H -0.91 -2.34 1.28

21
transition state, 27.5 kcal/mol above the reactant
C 0.23 -0.33 -2.24
P 0.93 0.29 -0.67
C -0.50 1.35 -0.24
N -0.39 2.35 0.56
Cl -1.83 3.18 -1.85
C 0.58 -1.08 0.56
C 1.04 -0.63 1.94
C -0.82 -1.64 0.59
Br 1.80 -2.51 -0.04
H 0.14 0.52 -2.91
H -0.75 -0.78 -2.13
H 0.92 -1.05 -2.67
H -1.49 1.23 -0.67
H 0.51 2.63 0.93
H -1.15 3.04 0.52
H 0.98 -1.47 2.64
H 2.06 -0.26 1.92
H 0.38 0.16 2.30
H -1.52 -0.87 0.92
H -1.14 -2.00 -0.38
H -0.87 -2.47 1.29

21
product, 10.7 kcal/mol relative to the reactant
C 0.48 -0.48 -2.34
P 1.10 0.24 -0.77
C -0.30 1.39 -0.43
N -0.23 2.38 0.36
Cl -3.10 3.49 0.41
C 0.63 -1.07 0.48
C 0.98 -0.58 1.88
C -0.79 -1.60 0.42
Br 1.85 -2.57 0.07
H 0.65 0.25 -3.13
H -0.58 -0.72 -2.31
H 1.06 -1.37 -2.57
H -1.26 1.21 -0.91
H 0.70 2.50 0.77
H -1.83 3.17 0.51
H 0.83 -1.39 2.60
H 2.01 -0.24 1.94
H 0.31 0.24 2.15
H -1.49 -0.80 0.65
H -1.03 -2.01 -0.56
H -0.92 -2.39 1.16

Bond lengths, start to saddle to product (Å; atoms in order): C3-Cl5 1.85, 2.77, 3.61; N4-H15 1.01, 1.02, 1.79; Cl5-H15 2.91, 2.47, 1.31